Loss of formaldehyde, calculated (electronic energies, gas phase; closed-shell steps only; machine-learned potential)

barrier in kJ/mol
- CC/C(=C/N(C)C=O)CP → C=O.CCC(=C/P)/C=N/C: 276 ± 3
- CCC(C=O)C=C=N → C=O.CC/C=C\C#N: 308 ± 3
- CO/C(C)=N\C(CO)OC → C=O.CO/C=N/C(C)OC: 241 ± 3
- CC(=O)CC(=C=C=S)CO → C=O.CC(=O)CC#CC=S: 212 ± 3
- COC(=O)/C=C/CS → C=O.O=C=CCCS: 299 ± 2
- CC(C)C(C)NOCO → C=O.CC(C)C(C)NO: 221 ± 3
- C/C=C/CNCOC → C/C=C/CNC.C=O: 308 ± 2
- C[C@@H]1COC[C@@H]1CO → C=O.CC1CCOC1: 392 ± 1
- C[Si](C)(C)/C=C/c1cccc(CO)c1 → C=O.C[Si](C)(C)/C=C/c1ccccc1: 379 ± 4
- C=CC(=O)N(C)OC → C=C/C(O)=N/C.C=O: 215 ± 2
- C1COCOCN1 → C=O.CCNC=O: 397 ± 2
- C=Cc1cccc(CO)c1 → C=Cc1ccccc1.C=O: 380 ± 2
- OC/C=C/CS → C=CCS.C=O: 320 ± 9
- COC/C=C/c1cccc(S(C)(=O)=O)c1 → C=CCc1cccc(S(C)(=O)=O)c1.C=O: 213 ± 4
- COC/C=C/CS → C=CCCS.C=O: 210 ± 2